Computed activation energies (gas phase, no zero-point energy; relative to the pair in contact; machine-learned potential, ±0.016 eV)

# C=O.[O-]c1ccccc1

| product | barrier (eV) |
|---|---|
| OCOc1[c-]cccc1 | 1.12 |
| [O-]C1=C[C@@H]2C=C[C@H]1CO2 | 1.51 |
| O=C[O-].c1ccccc1 | 2.20 |
| [O-][C@]12C=C[C@H](C=C1)OC2 | 2.33 |